Calculated reactions (gas phase, no zero-point energy; products apart; machine-learned potential, ±3 kJ/mol)

reactant: CC([O:3][CH2:2][NH:1]C)=[C:4]=NN
product: CC(=[O:3])/[CH:4]=N/N.C[N:1]=[CH2:2]
bonds: broken N1–H5, C2–O3; formed C4–H5
barrier: 130 kJ/mol
reaction energy: -61 kJ/mol

reactant: CC(=C=NN)[O:3][CH2:2][NH:1]C
product: CC(=C=NN)[OH:3].C[N:1]=[CH2:2]
bonds: broken N1–H4, C2–O3; formed O3–H4
barrier: 186 kJ/mol
reaction energy: 68 kJ/mol

reactant: CNCOC(C)=[C:1]=N[NH2:2]
product: CNCO/C(C)=[CH:1]\N=[NH:2]
bonds: broken N2–H3; formed C1–H3
barrier: 245 kJ/mol
reaction energy: -50 kJ/mol